Computed barriers for different R in [R]C=CC(=O)OC with hydrogen bromide (electronic energies, gas phase; reactants and products apart; lowest routes found; ±3 kJ/mol)

R = trifluoromethoxy: Br.COC(=O)/C=C/OC(F)(F)F → CO.O=C(Br)/C=C/OC(F)(F)F

R,barrier relative to R = H / kJ/mol,reaction energy / kJ/mol
aminomethyl,-5,50
chloromethyl,-3,53
ethyl,-1,50
H,0,53
methoxycarbonyl,2,58
carboxy,3,59
difluoromethyl,4,58
trifluoromethoxy,12,55
(R = H: 116 kJ/mol)